Lowest calculated barriers found (gas phase, no zero-point energy; products apart; closed-shell steps only; from a machine-learned potential)

# CN/N=C(\N)CC(C)N

| product | barrier (kcal/mol) | reaction energy (kcal/mol) |
|---|---|---|
| CNN/C(N)=C\C(C)N | 56.9 ± 0.6 | 15.8 ± 0.6 |
| CNN/C(N)=C/C(C)N | 62.9 ± 0.6 | 15.6 ± 0.6 |
| C=C(N)NNC.C=CN | 65.0 ± 0.6 | 38.2 ± 0.6 |
| C=CC/C(N)=N/NC.N | 70.8 ± 0.6 | 19.0 ± 0.6 |
| CN[N-]/C([NH3+])=C/C(C)N | 83.5 ± 0.6 | 50.1 ± 0.6 |
| CC=N.CN/N=C(/C)N | 101.6 ± 0.7 | 19.6 ± 0.6 |

# O[C@@H]1C=NN[C@@H](Cl)N1

| product | barrier (kcal/mol) | reaction energy (kcal/mol) |
|---|---|---|
| Cl.OC1C=NNC=N1 | 11.5 ± 0.6 | 6.8 ± 0.6 |
| Cl.OC1C=NN=CN1 | 12.3 ± 0.6 | 11.5 ± 0.6 |
| N/N=C\C(O)/N=C/Cl | 63.3 ± 0.6 | 17.1 ± 0.6 |

# CC/C(OC(O)Cl)=C(/C)N

| product | barrier (kcal/mol) | reaction energy (kcal/mol) |
|---|---|---|
| CC/C(OC=O)=C(/C)N.Cl | 17.6 ± 0.7 | -2.3 ± 0.7 |
| CC/C(O)=C(/C)N.O=CCl | 43.8 ± 0.7 | 9.5 ± 0.7 |

# C[C@@H]1NO[C@@H]1C

| product | barrier (kcal/mol) | reaction energy (kcal/mol) |
|---|---|---|
| CC=N.CC=O | 38.3 ± 2.0 | -32.3 ± 0.4 |
| C=CC(C)NO | 62.7 ± 0.5 | -6.3 ± 0.4 |